Calculated reactions, lowest barriers found (electronic energies, gas phase; reactants and products apart; closed-shell steps only)

product, barrier, reaction energy (kJ/mol)

**C=C1[C@@H](C)[C@]1(P)N(C)C**
C/C=C(\C)C(=P)N(C)C	129 ± 9	-126 ± 3

* * *

**C[C@@H]1C(=O)OC[C@@]1(C)N**
CC1=C(C)C(=O)OC1.N	253 ± 3	33 ± 3  (loss of ammonia)
C[C@@H]1C(=O)N[C@]1(C)CO	274 ± 3	67 ± 3
C=C1COC(=O)C1C.N	311 ± 3	79 ± 3  (loss of ammonia)
CC(=C=O)C(C)(N)CO	333 ± 3	142 ± 3
C[C@H](C=O)[C@](C)(N)C=O	340 ± 3	98 ± 3
C[C@@]1(N)CO[C@@]2(O)C[C@@H]12	373 ± 3	161 ± 3
C[C@H]1[C@@]2(C)CO[C@]1(O)N2	399 ± 3	160 ± 3
CCC(=O)OCC(C)=N	411 ± 3	45 ± 3
COC(=O)C(C)C(C)=N	422 ± 3	51 ± 3

* * *

**C/C(=C\S)CN.O=C=C1CPN1**
CC1(CN)C(S)C([O-])=C2CP[NH+]21	58 ± 4	-82 ± 4  ([3+2] cycloaddition)
C[C@@](C=S)(CN)[C@]1(C=O)CPN1	105 ± 9	-150 ± 4  (addition)
C=C(CN)C(S)O/C=C1\CPN1	143 ± 4	-59 ± 4  (addition)

* * *

**CPC(N)C(=C=C=C=O)C=O**
CPC(N)c1c#cc(=O)oc1	105 ± 3	74 ± 3  (ring closure (ring of 6))
CPC=N.O=C=CC#CC=O	179 ± 3	96 ± 3
CP/C=C(/C#CC(N)=O)C=O	189 ± 3	-100 ± 3  ([1,5] shift of a group)
CP1[C@@H](N)[C@]1(C#CC=O)C=O	205 ± 3	-18 ± 3

* * *

**C=C=C(C)SCC=N**
C=CNC(=C)C(C)=S	145 ± 2	-74 ± 2  ([3,3] sigmatropic shift)
C=C/C(C)=[S+]\[CH-]C=N	157 ± 2	45 ± 2  ([1,4] hydrogen shift)
CC#CCNC1CS1	168 ± 2	35 ± 2
C=C=N.C=CC(C)=S	249 ± 2	46 ± 2

* * *

**CCC1=NSCC1F**
CCc1ccsn1.F	209 ± 2	-43 ± 2  (loss of hydrogen fluoride)
CC/C(N=S)=C(/C)F	356 ± 2	120 ± 9

* * *

**CPC(O)(O)NN**
CPC(=O)NN.O	149 ± 2	-23 ± 2  (loss of water)
CP.NNC(=O)O	222 ± 2	-38 ± 2
C/P=C(\O)NN.O	266 ± 2	45 ± 2  (loss of water)

* * *

**CP1CCCC(=O)C1**
C=PCCCC(=C)O	198 ± 2	156 ± 2
C=C(O)CC/C=P/C	254 ± 2	146 ± 2
C=C1CCCP(C)O1	263 ± 2	16 ± 2  ([1,3] shift of a group)
CP1C=C(O)CCC1	276 ± 2	32 ± 2  ([1,3] hydrogen shift)
C=CCC(=O)CPC	316 ± 2	109 ± 2
CCCP(C)C=C=O	377 ± 2	79 ± 2
CP(C)CCC=C=O	386 ± 2	104 ± 2
C/P=C/CCC(C)=O	414 ± 2	97 ± 2